Easiest reactions found, calculated (electronic energies, gas phase; reactants and products apart; closed-shell steps only)

reaction, reaction energy, barrier (kcal/mol)
C#CN=C=C=C1OC(F)NS1>>C#CN=C=C=C1OC=NS1.F  +1.7 ± 0.8  42.8 ± 0.8
C#CN=C=C=C1OC(F)NS1>>C#CN=C=C=[C-][S+]=N.O=CF  +48.4 ± 0.8  54.5 ± 0.8
C#CN=C=C=C1OC(F)NS1>>C#CN=C=CC1=[S+][N-]C(F)O1  +2.8 ± 0.8  89.8 ± 2.1
CP1CC1=C=O.NOC1CCS1>>CP1C/C1=C(/O)NOC1CCS1  -15.9 ± 0.8  30.0 ± 0.9
CP1CC1=C=O.NOC1CCS1>>CP(CC#C[O-])[S+]1CCC1ON  +14.9 ± 0.9  30.3 ± 0.8
C=C=C=CC(C)(O)CCC>>C#CC=C.CCCC(C)=O  +3.8 ± 0.4  43.1 ± 0.4
C=C=C=CC(C)(O)CCC>>CC#C[C@@H]1O[C@@]1(C)CCC  -0.1 ± 0.4  65.5 ± 0.4
C=C=C=CC(C)(O)CCC>>CC#C[C@@H]1O[C@]1(C)CCC  -0.5 ± 0.4  69.0 ± 0.4
C=C=C=CC(C)(O)CCC>>C=C=C=CC(=C)CCC.O  +10.5 ± 0.4  71.2 ± 0.4
C=C=C=CC(C)(O)CCC>>CC#C[C@@H]1C[C@@]1(O)CCC  -3.1 ± 0.4  75.5 ± 0.4
C=C=C=CC(C)(O)CCC>>C=C=C=C.CCCC(C)=O  +12.1 ± 0.4  83.3 ± 0.4
C=C=C=CC(C)(O)CCC>>C=C=C=CC(C)=O.CCC  +8.1 ± 0.4  88.3 ± 0.4
C=C=C=CC(C)(O)CCC>>CCCC1(C)C=C=C(C)O1  +12.1 ± 0.4  90.0 ± 0.4
CN[C@@H](NCN)[C@@H]1CC(=O)N1>>C=C([O-])/[NH+]=C/C(NC)NCN  +38.8 ± 0.8  53.8 ± 0.8
CC1=NC(F)C=N1>>CC1=NCC(F)=N1  -9.2 ± 0.5  27.8 ± 0.5
CC1=NC(F)C=N1>>Cc1ncc(F)[nH]1  -13.4 ± 0.5  40.5 ± 0.5
CC1=NC(F)C=N1>>CC1(F)N=CC=N1  -1.6 ± 0.5  68.2 ± 0.6
CC1=NC(F)C=N1>>[C-]#[N+]/C(C)=N\CF  +21.2 ± 0.5  73.9 ± 0.5
CC1=NC(F)C=N1>>C=C1N=CC=N1.F  +8.5 ± 0.5  74.8 ± 0.5
CC1=NC(F)C=N1>>C=C1N=CC(F)N1  +2.3 ± 0.5  76.4 ± 0.5
CC[SiH2]C(C)(N)F>>CC[Si@@H](F)[C@@H](C)N  -44.9 ± 0.5  14.4 ± 0.5
CC[SiH2]C(C)(N)F>>CC[SiH2]C(C)=N.F  +13.5 ± 0.5  41.1 ± 0.5
CC[SiH2]C(C)(N)F>>CC/[SiH]=C(/C)N.F  +35.5 ± 0.5  51.4 ± 0.5
CC[SiH2]C(C)(N)F>>CC[SiH-]C(C)([NH3+])F  +58.3 ± 0.5  65.9 ± 0.5
CC[SiH2]C(C)(N)F>>C=C(F)[SiH2]CC.N  +21.4 ± 0.5  77.5 ± 0.5
CC[SiH2]C(C)(N)F>>CC[Si@@H]1N[C@]1(C)F.[H][H]  +34.9 ± 0.5  79.1 ± 0.6
S=C1COSOS1>>C=C([S-])SO[S+]=O  +20.9 ± 2.1  32.0 ± 2.1
S=C1COSOS1>>Sc1cosos1  +5.2 ± 0.5  57.4 ± 0.5
CCC[C@@H](Cl)[C@@H](N)CC=O>>C=CO.CCCC(Cl)C=N  +29.7 ± 0.7  45.8 ± 0.7
CCC[C@@H](Cl)[C@@H](N)CC=O>>CCC[C@@H](Cl)[C@@H]1C[C@H](O)N1  +11.4 ± 0.7  51.6 ± 0.7
CCC[C@@H](Cl)[C@@H](N)CC=O>>CCC[C@@H](Cl)[C@@H](N)/C=C/O  +9.5 ± 0.7  71.4 ± 0.7
CCC[C@@H](Cl)[C@@H](N)CC=O>>CC=O.CCCC(Cl)C=N  +20.4 ± 0.7  102.7 ± 0.7
CCC[C@@H](Cl)[C@@H](N)CC=O>>CCCCCl.N=CCC=O  +22.6 ± 0.7  105.7 ± 0.7
N#[N+]N(CCc1ccccc1)[N+](=O)[O-]>>O=[n+]1onnn1CCc1ccccc1  +10.4 ± 1.0  22.5 ± 1.0
FCOC(F)Br.N/C(Br)=C/Cl>>F.FC(Br)OCN/C(Br)=C/Cl  -5.7 ± 0.8  63.3 ± 0.9
FCOC(F)Br.N/C(Br)=C/Cl>>FCN/C(Br)=C/Cl.OC(F)Br  -6.4 ± 0.8  68.1 ± 0.8
FCOC(F)Br.N/C(Br)=C/Cl>>N[C@@](Br)(CF)[C@@H](Cl)O[C@@H](F)Br  -20.9 ± 0.8  84.7 ± 0.8
C#CC(C)Br.CC1CN2SC=C12>>C=C([C@@H]1SN2CC(C)=C12)[C@@H](C)Br  -39.3 ± 0.8  32.2 ± 0.8
C[C@@H]1N[C@@H](C=O)CCO[C@H]1N>>C[C@@H](C=N)N[C@@H](C=O)CCO  +8.5 ± 0.8  61.9 ± 0.8
C[C@@H]1N[C@@H](C=O)CCO[C@H]1N>>CCO[C@@H](N)[C@H](C)/N=C\C=O  +18.0 ± 0.8  110.4 ± 0.8